Computed reactions, easiest found (gas phase, no zero-point energy; products apart; closed-shell steps only; from a machine-learned potential, ±0.7 kcal/mol)

Start: CCC(=O)N(CC)C(Cl)OC

| product | barrier (kcal/mol) | reaction energy (kcal/mol) |
|---|---|---|
| C=C.CC/C(O)=N\C(Cl)OC | 67.5 | 35.5 |
| C/C=C(\O)N(CC)C(Cl)OC | 75.3 | 23.2 |
| CC=C=O.CCNC(Cl)OC | 79.4 | 38.6 |
| C/C=N\C(Cl)OC.CCC=O | 88.5 | 38.4 |
| C=C.CCC(=O)NC(Cl)OC | 91.2 | 21.4 |

* * *

Start: C=C=C=CC(N)CC

| product | barrier (kcal/mol) | reaction energy (kcal/mol) |
|---|---|---|
| C#CC=C.CCC=N | 49.0 | 12.5 |
| C=C.C=C=C/C=C\N | 56.8 | 12.2 |
| CC#C/C=C(/N)CC | 62.5 | -19.8 |
| C=C=C=[C-]C([NH3+])CC | 62.6 | 58.2 |
| C=C=C=C/C=C/C.N | 74.8 | 10.2 |